Computed reactions, easiest found (gas phase, no zero-point energy; relative to separate molecules; ±0.8 kcal/mol)

NC(=O)C1C=CCC1.O=CO

| product | barrier (kcal/mol) | reaction energy (kcal/mol) | kind |
|---|---|---|---|
| NC(=O)[C@H]1CC[C@H](OC=O)C1 | 33.2 | -16.3 | addition |
| NC(=O)[C@H]1CCC[C@@H]1OC=O | 33.6 | -19.3 | addition |
| NC(=O)[C@H]1CCC[C@H]1OC=O | 39.4 | -14.3 | addition |
| NC(=O)[C@H]1CC=C[C@H]1C(O)O | 42.0 | -3.3 | addition |